Easiest reactions found, calculated (gas phase, electronic energies; reactants and products apart)

Start: C=CO[C@@H](/C=C/[C@@H]1CO1)CF

| product | reaction energy (kcal/mol) | barrier (kcal/mol) |
|---|---|---|
| O=CC[C@H](/C=C/CF)[C@@H]1CO1 | -15.4 ± 0.8 | 36.4 ± 0.8 |
| CC=O.F/C=C\C=C\C1CO1 | 1.4 ± 0.8 | 47.0 ± 0.8 |
| C=COC(/C=C/CC=O)CF | -19.4 ± 0.8 | 54.2 ± 2.2 |
| CC=O.FCC=C=CC1CO1 | 17.9 ± 0.8 | 58.2 ± 0.8 |
| C=COC(/C=C/C(C)=O)CF | -28.0 ± 0.8 | 65.9 ± 2.2 |

Start: C=C(N)C(N)(F)CF

| product | reaction energy (kcal/mol) | barrier (kcal/mol) |
|---|---|---|
| C=C(N)/C(N)=C/F.F | 16.4 ± 0.6 | 37.5 ± 0.6 |
| C=C(N)C(=N)CF.F | 16.6 ± 0.6 | 51.1 ± 0.6 |
| CC(=N)C(=N)CF.F | 9.0 ± 0.6 | 54.0 ± 0.6 |
| N/C(CF)=C(\N)CF | 7.4 ± 0.6 | 54.8 ± 0.6 |
| CC(=N)C(N)(F)CF | 0.8 ± 0.6 | 71.2 ± 0.6 |

Start: NC(=O)C1(F)SS1=O

| product | reaction energy (kcal/mol) | barrier (kcal/mol) |
|---|---|---|
| NC(=O)C(=S)S(=O)F | 5.9 ± 0.6 | 43.3 ± 0.6 |

Start: C=CCC(C=C)OC=C

| product | reaction energy (kcal/mol) | barrier (kcal/mol) |
|---|---|---|
| C=CC/C=C/CCC=O | -17.4 ± 0.4 | 29.3 ± 0.4 |
| C=CC/C=C\CCC=O | -16.2 ± 0.4 | 36.5 ± 0.4 |
| C=C/C=C/C=C.CC=O | -3.0 ± 0.4 | 45.1 ± 0.4 |
| C=CCC/C=C/OC=C | -0.4 ± 0.4 | 45.7 ± 0.4 |
| C=C=O.C=CC/C=C/C | 3.4 ± 0.4 | 48.2 ± 0.4 |
| C=C=O.C=CC/C=C\C | 4.6 ± 0.4 | 50.7 ± 0.4 |
| C=CC1C=CCCCO1 | -14.2 ± 0.4 | 52.1 ± 0.4 |
| C=C=CCC=C.CC=O | 17.0 ± 0.4 | 58.6 ± 0.4 |
| C=CCC1=CCCCO1 | -25.3 ± 0.4 | 66.7 ± 0.4 |
| C=COC1=CCCCC1 | -25.4 ± 0.4 | 68.0 ± 0.4 |
| C=COC1C=CCCC1 | -23.7 ± 0.4 | 68.3 ± 0.4 |
| C=CO[C@@H]1C=CC[C@@H]1C | -20.4 ± 0.4 | 72.3 ± 0.4 |

Start: C=COC(/C=C\CCl)[N+](=O)[O-]

| product | reaction energy (kcal/mol) | barrier (kcal/mol) |
|---|---|---|
| C=CO/C=C/C(CCl)ON=O | -0.8 ± 0.8 | 34.9 ± 0.8 |
| ClC/C=C\[C@@H]1O[C@H]2CON1O2 | -3.8 ± 0.8 | 39.1 ± 0.8 |
| O=CCO/[N+]([O-])=C/C=C\CCl | 0.8 ± 0.8 | 44.1 ± 0.8 |

Start: C=NN(N)O.ONC(F)(F)P1OS1

| product | reaction energy (kcal/mol) | barrier (kcal/mol) |
|---|---|---|
| NN(O)NCONC(F)(F)P1OS1 | -11.3 ± 0.9 | 39.6 ± 0.9 |

Start: NC(F)C1=CCC1=S

| product | reaction energy (kcal/mol) | barrier (kcal/mol) |
|---|---|---|
| C=CC(=C=S)C(N)F | -1.2 ± 0.6 | 33.0 ± 0.6 |
| F.N=CC1=CCC1=S | 14.1 ± 0.6 | 41.2 ± 0.6 |
| F/C=C1\C=CC1=S.N | 25.4 ± 0.6 | 77.5 ± 0.6 |
| NC(F)C1=CC=C1S | 38.9 ± 0.6 | 81.9 ± 0.6 |
| N=CF.S=C1C=CC1 | 21.7 ± 0.6 | 88.3 ± 2.1 |
| FC1NSC2=C1CC2 | 12.0 ± 0.6 | 105.4 ± 0.6 |

Start: C#C[C@@]1(N)O[C@@H]1C

| product | reaction energy (kcal/mol) | barrier (kcal/mol) |
|---|---|---|
| C#CC(=N)C(C)O | -16.8 ± 0.5 | 29.5 ± 0.5 |
| C#CC(N)C(C)=O | -20.1 ± 0.5 | 38.4 ± 0.5 |